Computed activation energies (electronic energies, gas phase; closed-shell steps only; ±0.03 eV)

product, barrier (eV)

NC(=S)C(N)N
N=C(S)C(N)N	1.80
N.N=CC(N)=S	2.19

---

CC[C@@]1(O)[C@H]2CON[C@]1(N)C2
C/C=C1\[C@H]2CON[C@]1(N)C2.O	3.23
CC[C@@H](O)[C@H]1CONC(=N)C1	3.62
C/C=C(/O)C1(N)CCCON1	4.31